Calculated relative energies of isomers, kJ/mol (electronic energies, gas phase; best shapes found; ±3 kJ/mol)

| isomer | energy |
|---|---|
| CNC(=S)N=C=NCBr | 0 |
| CN(CBr)/C(S)=N\C#N | 12 |
| CN=C=N/C(S)=N/CBr | 55 |
| C/N=C(\S)N=C=NCBr | 67 |
| CN/C(S)=N\C1=NC1Br | 111 |
| C/N=C(\[S-])NC#[N+]CBr | 167 |

| isomer | energy |
|---|---|
| C[C@@H]1C[C@@H](C)[C@@](C)(Br)C1 | 0 |
| C/C=C/C(C)(Br)C(C)C | 73 |
| C/C=C/C(CBr)C(C)C | 85 |

| isomer | energy |
|---|---|
| N=C(O)C(=O)C(=O)CN | 0 |
| NCc1onc(O)c1O | 87 |
| N/C=C/C(=O)/C(O)=N\O | 107 |
| NCC1ON=C(O)C1=O | 114 |
| NCC1ONC(=O)C1=O | 131 |
| O=C1[C@@H]2CN[C@@]1(O)NO2 | 191 |

| isomer | energy |
|---|---|
| C=C(N)/C=C/[SiH](C)SN | 0 |
| C[Si@]1(SN)[C@@H]2C[C@@]21CN | 115 |
| C[Si@@H](SN)[C@@H]1C[C@]12CN2 | 147 |
| C[Si@@H](SN)[C@@H]1C=C1CN | 175 |
| C[Si@@H]([NH2+][S-])[C@@H]1C=C1CN | 214 |